Calculated reaction energies (gas phase, no zero-point energy; machine-learned potential, ±0.6 kcal/mol)

Reactions of COCC[CH+]CCS

| product | reaction energy (kcal/mol) |
|---|---|
| C=[O+]CC(C)CCS | -15.9 |